Calculated reactions, lowest barriers found (gas phase, electronic energies; relative to separate molecules; products apart, ions in contact; closed-shell steps only; from a machine-learned potential)

reaction, barrier, reaction energy (kcal/mol)
C=[N+](C)CCC>>C=C.C=[N+](C)C  44 ± 1  +25 ± 1
C=[N+](C)CCC>>C=CC.C=[NH+]C  65 ± 1  +20 ± 1
C=[N+](C)CCC>>CC1C[N+]1(C)C  67 ± 1  +8 ± 1
C=[N+](C)CCC>>C=[N+]=C.CCC  76 ± 1  +43 ± 1
C=[N+](C)CCC>>CCC=[N+](C)C  78 ± 1  -6 ± 1
BC(=C)C[Si](C)(C)O>>BC[Si](C)(O)CC=C  47 ± 1  0 ± 1
BC(=C)C[Si](C)(C)O>>BC1CO[Si](C)(C)C1  59 ± 1  0 ± 1
N#CC=O.O=CO>>N#CC(O)OC=O  10 ± 1  -12 ± 1
N#CC=O.O=CO>>N=C(C=O)OC=O  22 ± 1  -7 ± 1
CB(CF)S/C=C(/C)[SiH3]>>CCBS/C=C(/C)[SiH2]F  24 ± 1  -45 ± 1
CB(CF)S/C=C(/C)[SiH3]>>C[BH-](CF)[S+]1C=C(C)[SiH2]1  27 ± 1  +14 ± 1
CB(CF)S/C=C(/C)[SiH3]>>CB(CF)S[C@H]1[SiH2][C@@H]1C  67 ± 2  +10 ± 1
CB(CF)S/C=C(/C)[SiH3]>>C=C([SiH3])C=S.CBCF  81 ± 1  +49 ± 1
CB(CF)S/C=C(/C)[SiH3]>>CC#CSB(C)CF.[SiH4]  94 ± 1  +44 ± 1
N#CCF.P>>N=C(P)CF  52 ± 1  -10 ± 1
N#CCF.P>>CC#N.FP  87 ± 1  -28 ± 1
N#CCF.P>>N#CC(F)P.[H][H]  103 ± 1  +14 ± 1
N#CC(N)=O.[SiH4]>>N#CC(N)O[SiH3]  42 ± 1  -27 ± 1
N#CC(N)=O.[SiH4]>>NC(=O)/C=N/[SiH3]  45 ± 1  -29 ± 1
N#CC(N)=O.[SiH4]>>N=C=C(N)O[SiH3]  49 ± 1  +3 ± 1
N#CC(N)=O.[SiH4]>>NC([O-])=C=[NH+][SiH3]  55 ± 1  +3 ± 1
C=NOC/C(N)=C/CC>>C=C(N)C(CC)CN=O  37 ± 1  +4 ± 1
C=CN(C)C.N#CCCl>>CC(N=C=CCl)N(C)C  26 ± 1  +5 ± 1
C=CN(C)C.N#CCCl>>CN(C)C1CC(CCl)=N1  39 ± 1  -3 ± 1
C=CN(C)C.N#CCCl>>C=C=NCC(Cl)N(C)C  46 ± 1  -1 ± 1
C=CN(C)C.N#CCCl>>CN(C)C(Cl)CCC#N  50 ± 1  -34 ± 1
C=CN(C)C.N#CCCl>>CN(C)CCN=C=CCl  54 ± 1  +11 ± 1
C=CN(C)C.N#CCCl>>C=C/N=C(/CCl)N(C)C  62 ± 1  -10 ± 1
C=CN(C)C.N#CCCl>>C/N=C\C/C(CCl)=N\C  76 ± 2  -10 ± 1
C=CN(C)C.N#CCCl>>C=CN(C)/C(CCl)=N\C  79 ± 1  -11 ± 1
CS.N#CCC#N>>CSC(=N)CC#N  48 ± 1  -15 ± 1
CS.N#CCC#N>>CS.N#CC=C=N  50 ± 1  +19 ± 1
CS.N#CCC#N>>CSN[C]CC#N  61 ± 1  +36 ± 1
CS.N#CCC#N>>C#N.CSCC#N  79 ± 2  +1 ± 1
CS.N#CCC#N>>CS/N=C1/CC1=N  91 ± 1  +46 ± 1
N#Cc1ccc(N)cc1.NN>>N=C(NN)c1ccc(N)cc1  51 ± 1  -16 ± 1
N#Cc1ccc(N)cc1.NN>>N#CC1=CC=C(N)CC1NN  57 ± 1  +9 ± 1
C=C(N)C(=O)CC(C)(P)Cl>>C[C@]1(Cl)CC(=O)[C@H](N)CP1  46 ± 1  -15 ± 1
C=C(N)C(=O)CC(C)(P)Cl>>C=C(N)C(=O)CC(C)=P.Cl  52 ± 1  +15 ± 1
C=C(N)C(=O)CC(C)(P)Cl>>CC(=N)C(=O)CC(C)(P)Cl  71 ± 1  -1 ± 1
C=C(N)C(=O)CC(C)(P)Cl>>C=C(N)/C(O)=C/C(C)(P)Cl  72 ± 1  +10 ± 1
C=C(N)C(=O)CC(C)(P)Cl>>C[C@]1(Cl)CC(=O)[C@@H](N)CP1  73 ± 1  -18 ± 1
C=C(N)C(=O)CC(C)(P)Cl>>C[C@]1(Cl)C[C@@H](O)C(=N)CP1  75 ± 1  -12 ± 1
COC1=C(C)NCC1N>>COC1=CCN=C1C.N  48 ± 1  -3 ± 1
COC1=C(C)NCC1N>>COc1cc[nH]c1C.N  67 ± 1  -8 ± 1